Computed reactions, easiest found (gas phase, electronic energies; reactants and products apart; closed-shell steps only)

reaction, barrier, reaction energy (kcal/mol)
C=C=N[C@@](C)(CCl)[C@H](C)Cl>>C/C(=C\Cl)C(C)Cl.CC#N,38 ± 1,-9 ± 1
C=C=N[C@@](C)(CCl)[C@H](C)Cl>>C/C(Cl)=C(/C)CCl.CC#N,39 ± 1,-8 ± 1
C=C=N[C@@](C)(CCl)[C@H](C)Cl>>C=C(CCl)C(C)Cl.CC#N,43 ± 1,-7 ± 1
C=C=N[C@@](C)(CCl)[C@H](C)Cl>>C=C=NC(C)(C=C)CCl.Cl,59 ± 1,20 ± 1
C=C=N[C@@](C)(CCl)[C@H](C)Cl>>C=C/N=C(/C)CCl.C=CCl,62 ± 1,22 ± 1
C=C=N[C@@](C)(CCl)[C@H](C)Cl>>CC1=N[C@@](C)(CCl)[C@@H](Cl)C1,77 ± 1,-31 ± 1
C[C@@H](O)C(=O)[C@@H](C)Cl>>C=CC(=O)C(C)O.Cl,57 ± 1,17 ± 1
C[C@@H](O)C(=O)[C@@H](C)Cl>>C/C(Cl)=C(\O)C(C)O,70 ± 1,8 ± 1
C[C@@H](O)C(=O)[C@@H](C)Cl>>C=CC(=O)C(C)Cl.O,73 ± 1,14 ± 1
C[C@@H](O)C(=O)[C@@H](C)Cl>>CC=O.CCCl.[C-]#[O+],73 ± 1,18 ± 1
C[C@@H](O)C(=O)[C@@H](C)Cl>>C/C(O)=C(\O)C(C)Cl,74 ± 1,8 ± 1
N=C(N)C=C=O.O=C[S+]1[BH2-]C1Cl>>NC1=CC(=O)OC([S+]2[BH2-]C2Cl)N1,9 ± 1,-37 ± 1
N=C(N)C=C=O.O=C[S+]1[BH2-]C1Cl>>N=C(C=C=O)NC(O)[S+]1[BH2-]C1Cl,42 ± 1,-13 ± 1
CC(C)ON(C)F>>C=NOC(C)C.F,34 ± 1,-29 ± 1
CC(C)ON(C)F>>CC(C)F.CN=O,59 ± 1,-13 ± 1
CC(C)ON(C)F>>C=CC.CN(O)F,65 ± 1,21 ± 1
C[C@@H]1S[C@H]2C[C@@]12F>>C/C=C(\F)CC=S,49 ± 2,-11 ± 1
C[C@@H]1S[C@H]2C[C@@]12F>>F[C@]12CCS[C@H]1C2,79 ± 1,-15 ± 1
C[C@@H]1S[C@H]2C[C@@]12F>>C[C@@H]1S[C@@]12C[C@H]2F,82 ± 1,4 ± 1
C/C(N)=C/C=N/O>>CC(=N)/C=C\NO,18 ± 1,12 ± 1
C/C(N)=C/C=N/O>>C/C(N)=C/C#N.O,60 ± 1,-31 ± 1
C/C(N)=C/C=N/O>>CC(N)=C=CNO,80 ± 1,36 ± 1
C=C=C(O)NCN>>C=CC(=O)NCN,28 ± 1,-41 ± 1
C=C=C(O)NCN>>C=C=C([O-])[NH2+]CN,38 ± 1,21 ± 1
C=C1N[C@@H]1[C@]1(OCO)CN1>>C=C1N[C@@H]1[C@]1(O)CN1.C=O,53 ± 1,15 ± 1
C=C1N[C@@H]1[C@]1(OCO)CN1>>CC1=N[C@@H]1[C@]1(OCO)CN1,61 ± 1,-11 ± 1
C=C1N[C@@H]1[C@]1(OCO)CN1>>C=C1N[C@@H]1[C@H](C=N)OCO,64 ± 1,-10 ± 1
C=C1N[C@@H]1[C@]1(OCO)CN1>>C=C1NC1/C(=N\C)OCO,68 ± 1,-17 ± 1
C=C1N[C@@H]1[C@]1(OCO)CN1>>C=C1C=N1.NC[C]OCO,71 ± 1,74 ± 1
C=C1N[C@@H]1[C@]1(OCO)CN1>>C#C[C@H](N)[C@]1(OCO)CN1,89 ± 2,-7 ± 1
C=C1N[C@@H]1[C@]1(OCO)CN1>>C#CNCC1(OCO)CN1,108 ± 1,3 ± 1
CC1(C)CCC2=CN1O2>>CC1(C)CCC(=O)C=N1,8 ± 1,-109 ± 1
CC1(C)CCC2=CN1O2>>C=C(C)C.C=C1C=NO1,20 ± 1,-18 ± 1
CC1(C)CCC2=CN1O2>>CC1(C)CCC2[C]ON21,23 ± 1,-16 ± 1
N=C1C[C@@H]1[C@@H](F)NO>>F.N=C1CC1/C=[NH+]\[O-],28 ± 1,14 ± 1
N=C1C[C@@H]1[C@@H](F)NO>>C=CC(F)NO.[C-]#[NH+],43 ± 1,8 ± 1
N=C1C[C@@H]1[C@@H](F)NO>>F.N=C1CC1/C=N\O,43 ± 1,3 ± 1
N=C1C[C@@H]1[C@@H](F)NO>>N=C(F)C1CC1=N.O,66 ± 1,-31 ± 1
N=C1C[C@@H]1[C@@H](F)NO>>N#CCCC(F)NO,75 ± 1,-39 ± 1
N=C1C[C@@H]1[C@@H](F)NO>>C[C@@H](C#N)[C@@H](F)NO,79 ± 1,-38 ± 1
C=C(C)[C@@H]1O[C@H](C)C1=C>>C#CC(C)OC=C(C)C,59 ± 1,13 ± 1
C=C(C)[C@@H]1O[C@H](C)C1=C>>C=C(C)C=O.C=C=CC,66 ± 2,15 ± 1
C=C(C)[C@@H]1O[C@H](C)C1=C>>C#CC.CC1=COC1C,74 ± 1,40 ± 1
CC[C@@H](C)[C@@H](C)[SiH2]C>>C.CC/C=C(\C)[SiH2]C,91 ± 2,16 ± 1
CC[C@@H](C)[C@@H](C)[SiH2]C>>CCC(CC)C[SiH2]C,105 ± 1,-1 ± 1